Lowest calculated barriers found (gas phase, no zero-point energy; products apart; closed-shell steps only)

**N=C(Cl)CF**
* Cl.N#CCF, barrier 2.03 ± 0.02 eV   ΔE 0.31 ± 0.02 eV
* Cl.N=C=CF, barrier 2.49 ± 0.02 eV   ΔE 1.62 ± 0.02 eV
* N=C(F)CCl, barrier 2.77 ± 0.02 eV   ΔE -0.25 ± 0.02 eV
* N/C(Cl)=C/F, barrier 3.02 ± 0.02 eV   ΔE 0.43 ± 0.02 eV
* ClC1=NC1.F, barrier 3.23 ± 0.02 eV   ΔE 1.70 ± 0.02 eV
* FC1(Cl)CN1, barrier 3.72 ± 0.02 eV   ΔE 0.83 ± 0.02 eV
* FCCl.[C-]#[NH+], barrier 4.02 ± 0.02 eV   ΔE 1.24 ± 0.02 eV
* FC/C=N\Cl, barrier 4.12 ± 0.02 eV   ΔE 1.13 ± 0.02 eV

**C=CC(=N)Cc1cccs1**
* C=C1SC=CC1CC=C=N, barrier 2.66 ± 0.03 eV   ΔE 1.23 ± 0.03 eV
* N=C1C[C@@]23C=C[C@@H](C[C@@H]12)S3, barrier 2.71 ± 0.03 eV   ΔE 1.69 ± 0.03 eV
* C=C/C([NH-])=C/C1C=CC=[S+]1, barrier 3.06 ± 0.09 eV   ΔE 2.56 ± 0.09 eV
* CC1N=C1Cc1cccs1, barrier 3.24 ± 0.09 eV   ΔE 0.92 ± 0.03 eV
* N=C1C=C2SC=CC2CC1, barrier 3.26 ± 0.03 eV   ΔE -0.28 ± 0.03 eV

**CSC(=N)Cc1ccc(C#N)cc1**
* CS.N#CCc1ccc(C#N)cc1, barrier 2.65 ± 0.04 eV   ΔE 0.52 ± 0.04 eV
* CSC#N.Cc1ccc(C#N)cc1, barrier 4.42 ± 0.04 eV   ΔE 0.58 ± 0.04 eV
* CSC1=N[C@@H]2C=C(C#N)C=C[C@H]2C1, barrier 4.59 ± 0.04 eV   ΔE 1.10 ± 0.04 eV

**N#Cc1ccc(CC(=N)N)cc1**
* N.N#CCc1ccc(C#N)cc1, barrier 2.86 ± 0.04 eV   ΔE 0.47 ± 0.04 eV
* N#CC1=CC=C2CC(=N)NC2C1, barrier 3.79 ± 0.04 eV   ΔE 0.88 ± 0.04 eV
* Cc1ccc(C#N)cc1.N=C=N, barrier 4.08 ± 0.04 eV   ΔE 0.93 ± 0.04 eV
* N#CC1=CCC2(C=C1)CC(N)=N2, barrier 4.10 ± 0.04 eV   ΔE 1.74 ± 0.04 eV
* N#CC1=C[C@@H]2N[C@@H](N)C=C2C=C1, barrier 4.15 ± 0.04 eV   ΔE 1.59 ± 0.04 eV
* N#CC1=C[C@@H]2N=C(N)C[C@H]2C=C1, barrier 4.37 ± 0.04 eV   ΔE 1.11 ± 0.04 eV

**CP(C)CC(=N)S(C)(=O)=O**
* CP(C)CC#N.CS(=O)O, barrier 1.31 ± 0.03 eV   ΔE 0.30 ± 0.03 eV
* CP1CC(=N)S(C)(=O)(O)C1, barrier 3.27 ± 0.03 eV   ΔE 2.16 ± 0.03 eV
* CP1CNC(=S(C)(=O)O)C1, barrier 3.81 ± 0.03 eV   ΔE 1.98 ± 0.03 eV

**COC(=O)C(=N)CS(C)=O**
* C=C(N)C(=O)OC.C=S=O, barrier 1.92 ± 0.03 eV   ΔE 0.67 ± 0.03 eV
* COC(=O)/C([NH-])=C/[S+](C)O, barrier 2.14 ± 0.03 eV   ΔE 1.09 ± 0.03 eV
* COC1(O)O[S+](C)C=C1[NH-], barrier 2.34 ± 0.03 eV   ΔE 1.58 ± 0.03 eV
* [CH2-][S+](O)CC(=N)C(=O)OC, barrier 2.35 ± 0.03 eV   ΔE 1.38 ± 0.03 eV
* COC(=O)C#N.[CH2-][S+](C)O, barrier 2.37 ± 0.03 eV   ΔE 1.89 ± 0.03 eV
* [CH2-][S+]1CC(=N)C(O)(OC)O1, barrier 2.39 ± 0.03 eV   ΔE 1.49 ± 0.03 eV